Addition: 25 computed examples (gas phase, electronic energies; relative to separate molecules; closed-shell steps only)

reaction energy, barrier in kcal/mol
BC.CC/C=C/C#N>>CBC(C#N)CCC  -34.1 ± 0.6  -1.7 ± 0.6
BC.C=C(C)/C=C/C#N>>C=C(C)CC(BC)C#N  -29.7 ± 0.6  0.4 ± 0.6
Cc1cn[nH]c1S.F[C@@]12C=C[C@@H]1O2>>C[C@]1([C@H]2C[C@@]3(F)O[C@@H]23)C=NNC1=S  -37.4 ± 0.9  20.0 ± 0.9
BO.C=C(C)/C=C/C#N>>C=C(C)C(BO)CC#N  -27.9 ± 0.6  25.3 ± 0.7
C=CCC#CF.CN1C=C1OP>>CN1C=C1OPCCCC#CF  -29.9 ± 0.8  28.1 ± 0.8
C=P.N#C/C=C/C(=O)O>>N#C/C=C/C(=O)OCP  -14.1 ± 0.6  28.3 ± 0.6
CBC.N#C/C=C/Cl>>CB(C)N=C=CCCl  -35.8 ± 0.6  30.6 ± 0.6
N#C/C=C\C=O.[SiH4]>>N#C/C=C\CO[SiH3]  -40.8 ± 0.5  37.1 ± 0.5
CC(=O)/C=C\C#N.O=CO>>CC(=O)CC(C#N)OC=O  -11.4 ± 0.7  37.9 ± 0.7
C#CC/C=C\C#N.Cl>>C=C(Cl)C/C=C\C#N  -32.1 ± 0.6  39.0 ± 0.6
C#C/C=C\C#N.Cl>>C=C=CC(Cl)C#N  -10.3 ± 0.5  41.3 ± 0.5
N#C/C=C/CC(=O)O.P>>N#CCC(P)CC(=O)O  -23.8 ± 0.6  42.7 ± 0.6
CN(C)/C=C/C#N.CS>>CSC(C=C=N)N(C)C  12.2 ± 0.6  43.8 ± 0.6
CC(C)/C=C/C#N.CNC>>CC(C)/C=C/C(=N)N(C)C  -13.1 ± 0.7  47.1 ± 0.7
Br.CC(=O)N/C=C\C#N>>CC(=O)NCC(Br)C#N  -9.6 ± 0.7  52.2 ± 2.1
Cl.N#C/C=C/c1ccc(C(F)(F)F)cc1>>N#CC(Cl)Cc1ccc(C(F)(F)F)cc1  -10.2 ± 1.1  52.3 ± 1.1
N#C/C=C/C#N.c1c[nH]cn1>>N#CC[C@@H](C#N)[C@@H]1C=NC=N1  -8.2 ± 0.8  53.0 ± 0.8
Cl.N#C/C=C/c1ccc(Cl)cc1>>N#CC(Cl)Cc1ccc(Cl)cc1  -9.9 ± 0.8  53.0 ± 0.8
CBC.CC(=O)/C=C/C#N>>CB(C)C(C=C=N)C(C)=O  -10.8 ± 0.7  53.5 ± 0.7
C#CC/C=C/C#N.F>>N#C/C=C/C/C=C/F  -23.6 ± 0.6  54.6 ± 0.6
BO.N#C/C=C\F>>BOC(F)C=C=N  4.9 ± 0.5  55.3 ± 0.5
N.N#C/C=C\C(F)(F)F>>N=C(N)/C=C\C(F)(F)F  -10.2 ± 0.6  56.7 ± 0.6
N.N#C/C=C\S>>N=C(N)/C=C\S  -7.4 ± 0.4  59.2 ± 0.4
CP(C)C.CS(=O)/C=C/C#N>>CP(C)CC(C#N)[CH-][S+](C)O  3.5 ± 0.8  64.7 ± 0.8
C=CC(=C)OC.N#C/C=C/CCO>>C=C(/C=C\N=C=CCCCO)OC  10.6 ± 0.9  81.8 ± 2.2